Partners for N=CCO: lowest computed barriers found (electronic energies, gas phase; reactants and products apart; closed-shell steps only; ±2 kJ/mol)

- phosphaethene → CPN/C=C/O (barrier 88 kJ/mol, reaction energy -116 kJ/mol)
- nitrone → CN1CNC(CO)O1 (barrier 60 kJ/mol, reaction energy -98 kJ/mol)
- trimethylamine → NCCO.[CH]N(C)C (barrier 246 kJ/mol, reaction energy 147 kJ/mol)
- methanol → COC(N)CO (barrier 160 kJ/mol, reaction energy -72 kJ/mol)
- formonitrile oxide → OCC1NC=NO1 (barrier 52 kJ/mol, reaction energy -174 kJ/mol)
- pyridine → OC[C@H]1N[C@@H]2C=C[C@H]1N=C2 (barrier 135 kJ/mol, reaction energy 35 kJ/mol)